Calculated barriers (gas phase, electronic energies; relative to separate molecules; machine-learned potential, ±0.04 eV)

From CSN1OO1.O=NN1SNOS1

| product | barrier (eV) |
|---|---|
| CSN=O.O=NN1SNOS1=O | 0.41 |